Isomers, calculated energies in kcal/mol (gas phase, no zero-point energy; best shapes found; from a machine-learned potential, ±0.6 kcal/mol)

C=C=C(F)C=C(C)C < CC#C[C@H]1C[C@]1(C)F < C=C=C=CC(C)(C)F < C=C(F)C1=CC1(C)C
0.0, 1.9, 2.7, 13.8

C[C@]1(O)PO[C@H](S)C1=O < C[C@]1(O)PO[C@@H](O)C1=S < C[C@]1(O)PO[C@H]2O[C@]21S
0.0, 2.7, 20.0